Calculated barriers (electronic energies, gas phase; relative to separate molecules; machine-learned potential)

CC(CO)C1=CCSC1

| product | barrier (kcal/mol) | kind |
|---|---|---|
| C/C=C1\CCSC1.C=O | 45.6 ± 0.6 | loss of formaldehyde |
| C=C[C@@H](C=S)[C@H](C)CO | 67.5 ± 0.6 |  |
| C[C@@H]1CO[C@]12CCSC2 | 70.1 ± 0.6 |  |
| C=C(C)C1=CCSC1.O | 72.1 ± 0.6 | loss of water |
| C[C@@H]1CO[C@H]2CSC[C@H]12 | 77.2 ± 0.6 |  |
| C=O.CCC1=CCSC1 | 94.2 ± 0.6 | loss of formaldehyde |
| CCC(O)C1=CCSC1 | 104.6 ± 0.7 |  |


CC1(Cl)NCC(=O)O1

| product | barrier (kcal/mol) | kind |
|---|---|---|
| CC1=NCC(=O)O1.Cl | 17.2 ± 0.6 | loss of hydrogen chloride |
| C=C(Cl)NCC(=O)O | 52.9 ± 0.6 |  |


C=C(C)C1=NC1N

| product | barrier (kcal/mol) | kind |
|---|---|---|
| C=C(C)C(=N)C=N | 30.8 ± 2.1 |  |
| CC(C)=C=NC=N | 49.2 ± 0.5 |  |
| C=C(C)C#N.[CH]N | 56.6 ± 0.5 | retro-[2+1] cycloaddition |
| CC(C)=C1N=C1N | 86.3 ± 0.6 | [1,5] hydrogen shift |


ON1[C]C=CC1.S=C1O[C@@H]2N[C@H]12

| product | barrier (kcal/mol) | kind |
|---|---|---|
| OC(=S)C1C=N1.[O-][N+]1=CC=CC1 | -6.0 ± 0.8 |  |